Calculated reaction path (electronic energies, gas phase; from a machine-learned potential, ±0.03 eV)

CC1=CC[C@@H](N)[C@@H]1SF → CC1=CCC(N)C1=S.F (loss of hydrogen fluoride)

19
reactant, positions in Å
C 0.0 0.7 2.4
C 0.1 0.0 1.1
C 0.8 -1.1 0.8
C 0.6 -1.6 -0.6
C 0.1 -0.3 -1.3
N -0.8 -0.5 -2.4
C -0.5 0.5 -0.2
S -0.2 2.3 -0.6
F -1.3 3.0 0.4
H -1.0 0.8 2.7
H 0.4 1.7 2.3
H 0.6 0.2 3.1
H 1.3 -1.7 1.5
H 1.5 -1.9 -1.1
H -0.1 -2.3 -0.8
H 1.0 0.3 -1.7
H -0.4 -1.1 -3.1
H -1.1 0.3 -2.8
H -1.6 0.4 -0.2

19
transition state, 2.13 eV above the reactant
C 0.3 0.8 2.4
C 0.3 0.1 1.1
C 0.7 -1.2 0.8
C 0.6 -1.6 -0.6
C 0.2 -0.3 -1.3
N -0.9 -0.4 -2.2
C -0.1 0.7 -0.2
S -0.3 2.4 -0.4
F -2.3 1.9 -0.3
H -0.8 1.1 2.6
H 0.9 1.7 2.4
H 0.5 0.1 3.2
H 1.1 -1.9 1.6
H 1.5 -2.0 -1.0
H -0.2 -2.3 -0.8
H 1.1 0.1 -1.9
H -0.7 -1.0 -3.0
H -1.2 0.5 -2.6
H -1.4 0.9 -0.2

19
product, -1.11 eV relative to the reactant
C 0.8 1.1 2.4
C 0.6 0.3 1.1
C 0.6 -1.0 0.9
C 0.2 -1.4 -0.5
C 0.2 -0.1 -1.2
N -1.0 0.1 -2.1
C 0.3 1.0 -0.1
S -0.0 2.5 -0.4
F -3.0 -0.8 -0.7
H -0.0 1.7 2.6
H 1.7 1.8 2.2
H 1.1 0.4 3.2
H 0.8 -1.7 1.7
H 0.9 -2.2 -0.9
H -0.8 -1.9 -0.5
H 1.1 -0.0 -1.8
H -0.9 -0.4 -2.9
H -1.0 1.1 -2.3
H -2.3 -0.4 -1.3

Bond lengths, start to saddle to product (Å; atoms in order): C7–H19 1.09, 1.36, 3.14; S8–F9 1.63, 2.00, 4.51; F9–H19 2.66, 1.31, 0.96